Computed barriers for different R in [R]C=O with hydrogen chloride (addition) (gas phase, no zero-point energy; relative to separate molecules; lowest routes found; from a machine-learned potential)

R = oxiranyl: Cl.O=CC1CO1 → O[C@H](Cl)[C@@H]1CO1

barrier, kJ/mol
CN(C)C=O.Cl → CN(C)C(O)Cl: 36 ± 2
Cl.NC=O → NC(O)Cl: 59 ± 1
Cl.O=Cc1cccs1 → OC(Cl)c1cccs1: 79 ± 2
Cc1ccc(C=O)cc1.Cl → Cc1ccc(C(O)Cl)cc1: 79 ± 3
CSC=O.Cl → CSC(O)Cl: 93 ± 2
COC=O.Cl → COC(O)Cl: 95 ± 2
Cl.O=CCc1ccccc1 → OC(Cl)Cc1ccccc1: 96 ± 3
Cl.O=COc1ccccc1 → OC(Cl)Oc1ccccc1: 96 ± 3
Cl.O=Cc1ccncc1 → OC(Cl)c1ccncc1: 97 ± 3
CC(=O)CC=O.Cl → CC(=O)CC(O)Cl: 97 ± 2
COCC=O.Cl → COCC(O)Cl: 100 ± 2
C#CCC=O.Cl → C#CCC(O)Cl: 103 ± 2
Cl.O=CC1CO1 → O[C@H](Cl)[C@@H]1CO1: 108 ± 2
Cl.O=CCCl → OC(Cl)CCl: 109 ± 2
C=O.Cl → OCCl: 112 ± 1
Cl.N#CC=O → N#CC(O)Cl: 134 ± 2
Cl.O=CCl → OC(Cl)Cl: 140 ± 1
Cl.O=CF → OC(F)Cl: 145 ± 1